Reactions found by calculation (gas phase, electronic energies; reactants and products apart; ±0.7 kcal/mol)

C[C:1]#C[O:2][CH:3](O)C=[NH:4]>>C[C:1](=C=[O:2])[NH:4]/C=[CH:3]\O
broken O2–C3; formed C1–N4
activation energy 23.0 kcal/mol, energy change -19.4 kcal/mol

C[C:1]#C[O:2][CH:3](C=N)[OH:4]>>C[CH:1]=C=[O:2].N=C[CH:3]=[O:4]
broken O2–C3, O4–H5; formed C1–H5
activation energy 23.3 kcal/mol, energy change -15.3 kcal/mol

C[C:1]#C[O:2][CH:3]([OH:4])[CH:5]=[NH:6]>>C[C:1](=C=[O:2])[CH:5]([CH:3]=[O:4])[NH2:6]
broken O2–C3, O4–H7; formed C1–C5, N6–H7
activation energy 32.5 kcal/mol, energy change -35.4 kcal/mol

C[C:1]#C[O:2][CH:3](O)[CH:4]=N>>C[CH:1]=C=[O:2].N=[C:4]=[CH:3]O
broken O2–C3, C4–H5; formed C1–H5
activation energy 50.4 kcal/mol, energy change 6.8 kcal/mol

CC(C)SN1O[NH:1]1.CO[C:2](Cl)([OH:3])[Cl:4]>>CC(C)SN1O[NH:1]1.CO[C:2](Cl)=[O:3].[ClH:4]
broken N1–H5, C2–Cl4, O3–H6; formed N1–H6, H5–Cl4
activation energy 5.5 kcal/mol, energy change -9.5 kcal/mol

CC[C@@]1(N)COC[O:1][C@H:2]1[PH2:3]>>CCC(N)(COC[OH:1])[CH:2]=[PH:3]
broken O1–C2, P3–H4; formed O1–H4
activation energy 51.9 kcal/mol, energy change 11.0 kcal/mol

CC[C@@:1]1(N)COCO[C@H:2]1[PH2:3]>>CC[CH:1](N)COCO[CH:2]=[PH:3]
broken C1–C2, P3–H4; formed C1–H4
activation energy 82.9 kcal/mol, energy change 15.9 kcal/mol

CC[C@@:1]1([NH2:2])COCO[C@H:3]1P>>CC[C:1](COCO[CH2:3]P)=[NH:2]
broken C1–C3, N2–H4; formed C3–H4
activation energy 101.6 kcal/mol, energy change 12.9 kcal/mol

CC/C([S:3][N:2]=[CH2:1])=[C:4](\Br)P(C)N>>CCC(=[S:3])[CH:4](Br)P(C)N.[CH:1]#[N:2]
broken C1–H5, N2–S3; formed C4–H5
activation energy 35.2 kcal/mol, energy change -2.7 kcal/mol

CP(N)/[C:4](Br)=C(\S[N:2]=[CH2:1])[CH2:3]C>>CP(N)[C:4]1(Br)/C(=[CH:3]/C)S[NH:2][CH2:1]1
broken C3–H5; formed C1–C4, N2–H5
activation energy 65.4 kcal/mol, energy change -14.9 kcal/mol